Isomers, calculated energies in eV (gas phase, electronic energies; best shapes found; from a machine-learned potential, ±0.02 eV)

| isomer | energy |
|---|---|
| C=C(C=S)/N=C(\C)O | 0.00 |
| C/C(O)=N\C1=CSC1 | 0.18 |
| CC(=O)C1(C=S)CN1 | 0.59 |
| CC1(O)N=C/C1=C\S | 0.91 |
| CC(=O)N1C/C1=C/S | 0.99 |
| CC1(O)C2=CSCN21 | 1.73 |
| C[C@]1(O)N2C[C@@]21C=S | 1.73 |
| C=C(O)N1C/C1=C\S | 1.85 |

| isomer | energy |
|---|---|
| CC/C(C)=C(/P)C=O | 0.00 |
| C/C=C(\C)C(=P)CO | 0.44 |
| C/C=C(\C)C1(P)CO1 | 1.07 |